Computed reactions, easiest found (gas phase, electronic energies; reactants and products apart; from a machine-learned potential)

C=C(C)C=C=NCO

| product | reaction energy (kcal/mol) | barrier (kcal/mol) |
|---|---|---|
| C=C(C)CC#N.C=O | -5.0 ± 0.6 | 27.3 ± 0.6 |
| C=NC#CC(=C)C.O | +26.5 ± 0.6 | 66.1 ± 0.7 |
| CC(C)=CC1=NC1O | +3.4 ± 0.6 | 66.8 ± 0.6 |
| C=C(C)C#CNCO | +12.7 ± 0.6 | 86.3 ± 0.6 |

CO[C@@H]1C(=C=O)[C@@H]1C

| product | reaction energy (kcal/mol) | barrier (kcal/mol) |
|---|---|---|
| COCC(C)=C=C=O | -3.1 ± 0.3 | 52.6 ± 2.0 |
| C=O.CC1C=C1C=O | +28.0 ± 0.3 | 65.2 ± 0.3 |
| CO/C=C(\C)C=C=O | -18.7 ± 0.3 | 67.0 ± 0.3 |
| C=C/C(C=O)=C/OC | -19.4 ± 0.3 | 76.9 ± 0.3 |

CC(C)=C(Cl)Br.CN1CC1P

| product | reaction energy (kcal/mol) | barrier (kcal/mol) |
|---|---|---|
| CN1C[C@@H]1PC(C)(C)[C@@H](Cl)Br | -27.5 ± 0.8 | 46.5 ± 0.8 |
| CN1C[C@@H]1PC(C)(C)[C@H](Cl)Br | -25.6 ± 0.8 | 47.2 ± 0.8 |
| CN1C[C@@]1(P)C(C)(C)[C@@H](Cl)Br | -21.4 ± 0.8 | 87.0 ± 0.8 |